Computed activation energies (electronic energies, gas phase; relative to separate molecules; from a machine-learned potential, ±0.03 eV)

{"reactant": "NN1C(=O)P1F.Oc1nccs1", "reactions_ev": [{"product": "NN(PF)C(=O)Oc1nccs1", "barrier": 1.29}, {"product": "NN(C=O)P(F)Oc1nccs1", "barrier": 1.59}]}

{"reactant": "C=C/C(C)=C(C)\\C(C)=N\\O", "reactions_ev": [{"product": "CC1=CCN(O)C(C)=C1C", "barrier": 1.06, "type": "ring closure (ring of 6)"}, {"product": "CC1=C(C)[C@@]2(C)C[C@H]2N1O", "barrier": 2.32}, {"product": "C.C=C/C(C)=C(/C)C#[N+][O-]", "barrier": 3.41, "type": "loss of methane"}, {"product": "CC1=CCC/C(=N\\O)C1C", "barrier": 3.49}]}